Partners for CC(=O)NCC(=O)OC(C)=O: lowest calculated barriers found (gas phase, electronic energies; relative to separate molecules; products apart, ions in contact)

| partner | products | barrier (kcal/mol) | reaction energy (kcal/mol) |
|---|---|---|---|
| methylamine | CC(=O)O.CNC(=O)CNC(C)=O | 6.3 ± 0.9 | -20.3 ± 0.9 |
| hydrogen chloride | CC(=O)NCC(=O)Cl.CC(=O)O | 9.5 ± 0.8 | -2.5 ± 0.8 |
| formic acid | CC(=O)OC(=O)CNC(C)(O)OC=O | 9.7 ± 1.0 | 4.1 ± 1.0 |
| ozone | CC(=O)/[NH+]=C/C(=O)OC(C)=O.[O-]OO | 16.0 ± 2.2 | -6.5 ± 2.2 |
| hydroxyborane | CC(=O)NCC(=O)OC(C)OBO | 18.4 ± 0.9 | -49.5 ± 0.9 |
| formonitrile oxide | CC(=O)OC(=O)CNC1(C)OC=NO1 | 18.8 ± 1.0 | -24.1 ± 1.0 |
| hydrazine | CC(=O)NCC(O)(NN)OC(C)=O | 26.6 ± 0.9 | -16.2 ± 0.9 |
| phosphine | CC(=O)OC(=O)CNC(C)(O)P | 52.8 ± 0.8 | 6.7 ± 0.8 |